Computed reactant, transition state and product (gas phase, electronic energies; ±1.8 kJ/mol)

NC1=C(Cl)OC1 → C=C(N)C(=O)Cl (ring opening)

Reactant (Å):
N 0.61 -0.23 1.61
C 0.12 -0.13 0.31
C 0.08 -0.86 -0.81
Cl 0.51 -2.41 -1.33
O -0.40 0.11 -1.69
C -0.38 1.02 -0.53
H 1.06 -1.12 1.77
H -0.10 -0.09 2.31
H 0.34 1.82 -0.70
H -1.38 1.39 -0.34

Transition state (Å), 101 kJ/mol above it:
N 0.72 -0.22 1.51
C 0.10 -0.07 0.27
C 0.00 -0.82 -0.87
Cl 0.16 -2.51 -1.09
O -0.28 -0.04 -1.87
C -0.40 1.14 -0.32
H 1.37 -1.00 1.52
H 0.08 -0.30 2.28
H 0.15 2.08 -0.22
H -1.44 1.23 -0.60

Product (Å), at -163 kJ/mol:
N 0.83 -0.39 1.18
C 0.08 0.08 0.11
C -0.02 -0.78 -1.10
Cl 0.47 -2.49 -0.84
O -0.40 -0.44 -2.17
C -0.52 1.28 0.05
H 0.84 -1.39 1.29
H 0.68 0.09 2.04
H -0.50 1.95 0.90
H -1.01 1.58 -0.85

Bond lengths, start to saddle to product (Å; atoms in order): O5-C6 1.47, 1.95, 2.81